Calculated barriers (electronic energies, gas phase; closed-shell steps only)

reactant: N[C@@](O)(CF)[C@@H]1SC1=O
product: NC(=O)CF.O=C=CS
barrier: 28.9 ± 0.6 kcal/mol

reactant: N[C@@](O)(CF)[C@@H]1SC1=O
product: NC(O)(C=S)CF.[C-]#[O+]
barrier: 29.5 ± 0.6 kcal/mol

reactant: N[C@@](O)(CF)[C@@H]1SC1=O
product: N[C@]1(CF)OC(=O)[C@H]1S
barrier: 41.6 ± 0.6 kcal/mol

reactant: N[C@@](O)(CF)[C@@H]1SC1=O
product: NC(O)(CF)C(=O)C=S
barrier: 43.9 ± 0.6 kcal/mol

reactant: N[C@@](O)(CF)[C@@H]1SC1=O
product: NC(O)(CF)C(S)=C=O
barrier: 46.5 ± 0.6 kcal/mol

reactant: N[C@@](O)(CF)[C@@H]1SC1=O
product: NC(O)(CF)C(=S)C=O
barrier: 53.6 ± 0.7 kcal/mol

reactant: N[C@@](O)(CF)[C@@H]1SC1=O
product: N=C(CF)C1SC1=O.O
barrier: 58.3 ± 0.6 kcal/mol

reactant: CCOCON1CC1
product: C/C=N/OCOCC
barrier: 52.7 ± 2.1 kcal/mol

reactant: CCOCON1CC1
product: C=CNOCOCC
barrier: 58.7 ± 0.6 kcal/mol

reactant: CCOCON1CC1
product: [CH]N(C)OCOCC
barrier: 72.1 ± 0.6 kcal/mol